Calculated reactions (gas phase, electronic energies; relative to separate molecules; closed-shell steps only)

Reactions of CC[C@](O)(C#N)[C@@H](C)O

| product | barrier (eV) |
|---|---|
| CCC(=O)C(C)O.[C-]#[NH+] | 2.45 ± 0.03 |
| CC=O.CCC(O)=C=N | 2.48 ± 0.03 |
| C=CC(O)(C#N)CC.O | 3.35 ± 0.03 |
| C/C=C(/C#N)C(C)O.O | 3.39 ± 0.03 |
| CC/C(C#N)=C(\C)O.O | 3.60 ± 0.03 |

---

Reactions of O=C(Br)P1CN1.O=C(O)CP

| product | barrier (eV) |
|---|---|
| Br.O=C(CP)OC(=O)P1CN1 | 1.35 ± 0.03 |
| O=C(O)CPBr.O=CP1CN1 | 1.74 ± 0.03 |
| O/C(=C/P)OC(O)(Br)P1CN1 | 1.92 ± 0.03 |
| O=C(CP)OC(O)(Br)P1CN1 | 2.19 ± 0.03 |
| O=C(O)CPOC(Br)P1CN1 | 2.59 ± 0.03 |

---

Reactions of CCO[C@H](C)[C@@H](F)S

| product | barrier (eV) |
|---|---|
| CCOC(C)C=S.F | 2.12 ± 0.02 |
| CCO/C(C)=C\S.F | 2.48 ± 0.02 |
| C=C.C[C@@H](O)[C@@H](F)S | 2.98 ± 0.02 |
| CCO/C(C)=C/F.S | 3.36 ± 0.02 |

---

Reactions of OC1=NOC(Cl)(Cl)OC1

| product | barrier (eV) |
|---|---|
| O=C1COC(Cl)(Cl)ON1 | 1.81 ± 0.03 |
| C=C(O)N=O.O=C(Cl)Cl | 2.17 ± 0.03 |
| O=C(Cl)OC/C(O)=N\Cl | 2.50 ± 0.09 |
| O=C(Cl)O/N=C(/O)CCl | 2.72 ± 0.03 |
| O/N=C1\COC(Cl)(Cl)O1 | 3.74 ± 0.03 |
| COC(Cl)(Cl)ON=C=O | 4.41 ± 0.03 |

---

Reactions of FC#C/N=C1\CO1

| product | barrier (eV) |
|---|---|
| O=C1CC(F)=C=N1 | 1.18 ± 0.02 |

---

Reactions of C=N/C(=C\C)CO

| product | barrier (eV) |
|---|---|
| C=C/C(CO)=N\C | 1.54 ± 0.02 |
| CC1CN=C1CO | 1.83 ± 0.02 |
| C=O.CC=C=NC | 2.54 ± 0.02 |
| C/C=C1/COCN1 | 2.60 ± 0.02 |
| C=NC1(CC)CO1 | 2.69 ± 0.02 |
| OCC1=NCCC1 | 3.13 ± 0.02 |

---

Reactions of CC(=S)C1CNOC1

| product | barrier (eV) |
|---|---|
| C=NOC/C=C(/C)S | 1.43 ± 0.03 |
| C=O.CC1=CCNS1 | 2.46 ± 0.09 |
| C=C(S)C1CNOC1 | 2.54 ± 0.02 |
| C[C-]1C2CN[S+]1OC2 | 2.59 ± 0.09 |
| C[C@]12OC[C@H]1CNS2 | 2.70 ± 0.09 |
| C=C(CNO)C(C)=S | 3.06 ± 0.02 |

---

Reactions of C=C(C(C)=O)[C@H]1C[C@@H]1Cl

| product | barrier (eV) |
|---|---|
| CC(=O)/C(C)=C/C=C/Cl | 2.64 ± 0.09 |
| C=C(Cl)/C=C(\C)C(C)=O | 2.75 ± 0.09 |